Calculated reactions, lowest barriers found (gas phase, electronic energies; products apart; closed-shell steps only; from a machine-learned potential)

reaction, reaction energy, barrier (kJ/mol)
NCC1(N)[BH2-]C1=C=[NH2+]>>NC#C[BH2-]C(=[NH2+])CN,-68 ± 2,27 ± 2
C=CC(S/C=C/SC)c1ccc(OC)cc1>>C=C=Cc1ccc(OC)cc1.CSCC=S,126 ± 5,245 ± 5
C=CC(Cl)S/C=C/CO>>OCC(C=S)C/C=C/Cl,-14 ± 3,106 ± 3
C=CC(Cl)S/C=C/CO>>C/C=C/Cl.OCC=C=S,80 ± 3,196 ± 3
C=CC(Cl)S/C=C/CO>>C=C=CCl.OCCC=S,136 ± 3,255 ± 3
COC(=C=CS)C(C)=S>>CO/C(=C/C=S)C(C)=S,-73 ± 3,159 ± 3
COC(=C=CS)C(C)=S>>C=O.CC(=S)C#CCS,61 ± 3,231 ± 3
COC(=C=CS)C(C)=S>>C=O.CC(S)=C=C=CS,92 ± 3,247 ± 3
C=CC(CC#N)S/C=C\Br>>N#CC/C=C/CC(Br)C=S,-15 ± 3,118 ± 3
C=CC(CC#N)S/C=C\Br>>N#CC/C=C\CC(Br)C=S,-12 ± 3,143 ± 3
C=CC(CC#N)S/C=C\Br>>C=C/C=C\C#N.S=CCBr,71 ± 3,200 ± 3
C=CC(CC#N)S/C=C\Br>>C=C=NC/C=C\S/C=C\Br,126 ± 3,233 ± 3
C=CC(CC#N)S/C=C\Br>>C=C[C-](CC#N)/[S+]=C\CBr,107 ± 3,251 ± 3
C=CC(CC#N)S/C=C\Br>>C=C=CCC#N.S=CCBr,143 ± 3,264 ± 3
C=CC(CC#N)S/C=C\Br>>N#CC[C@@H]1S[C@@H]2[C@H]1C[C@@H]2Br,-17 ± 3,362 ± 3
C=NP[C@@](C)(N)[C@H](C)C(C)=O>>CC1=C(C)C(C)(N)PNCO1,-4 ± 3,174 ± 3
C=NP[C@@](C)(N)[C@H](C)C(C)=O>>CC(=N)C(C)C(C)=O.CN=P,88 ± 3,198 ± 3
C=NP[C@@](C)(N)[C@H](C)C(C)=O>>C=NP1O[C@@H](C)[C@@H](C)[C@]1(C)N,-95 ± 3,229 ± 3
C=NP[C@@](C)(N)[C@H](C)C(C)=O>>C=[NH+][P-][C@@](C)(N)[C@H](C)C(C)=O,51 ± 3,231 ± 3
C=NP[C@@](C)(N)[C@H](C)C(C)=O>>C=NPC(C)=N.CCC(C)=O,60 ± 3,392 ± 3